Calculated barriers (gas phase, no zero-point energy; closed-shell steps only; from a machine-learned potential)

CNC(N)N(C)SN

| product | barrier (kJ/mol) | kind |
|---|---|---|
| CN.CN(C=N)SN | 235 ± 2 | loss of methylamine |
| C/N=C/N(C)SN.N | 268 ± 2 | loss of ammonia |

C=CC(CCBr)C(=C)N=C

| product | barrier (kJ/mol) | kind |
|---|---|---|
| C=C=NCC/C=C\CCBr | 144 ± 3 | [3,3] sigmatropic shift |
| BrCC[C@H]1C2=NCC[C@@H]1C2 | 229 ± 3 |  |
| BrCC[C@H]1C2=NCC[C@H]1C2 | 232 ± 3 |  |
| C=C/C=C/CBr.C=C=NC | 277 ± 3 |  |

OC[C@H]1C[Si@H]1Cl

| product | barrier (kJ/mol) | kind |
|---|---|---|
| C[SiH](Cl)/C=C/O | 231 ± 9 |  |
| C=C[SiH](Cl)CO | 249 ± 2 |  |
| C/[Si](Cl)=C/CO | 279 ± 9 |  |
| C=C1C[SiH]1Cl.O | 292 ± 2 | loss of water |
| C=O.Cl[SiH]1CC1 | 361 ± 2 | loss of formaldehyde |

COC([O-])(OC)OCCC#N

| product | barrier (kJ/mol) | kind |
|---|---|---|
| COCOC(=O)OC.[CH2-]C#N | 254 ± 3 |  |
| COC.N#CCCOC(=O)[O-] | 274 ± 3 |  |

C/C(C=O)=C(\CN)CF

| product | barrier (kJ/mol) | kind |
|---|---|---|
| CC(=C/O)/C(=C/F)CN | 132 ± 3 | [1,5] hydrogen shift |
| C=C(C=O)C(=C)CN.F | 194 ± 3 | loss of hydrogen fluoride |
| C[C@H](C=O)[C@]1(CF)CN1 | 289 ± 3 |  |
| C=C(CN)C(C)=C=O.F | 329 ± 9 | loss of hydrogen fluoride |

NCC(N)(Br)OC=O

| product | barrier (kJ/mol) | kind |
|---|---|---|
| Br.NC(=O)CNC=O | 86 ± 2 | loss of hydrogen bromide |
| Br.N/C=C(\N)OC=O | 95 ± 2 | loss of hydrogen bromide |
| N=C(Br)CN.O=CO | 118 ± 2 | loss of formic acid |
| N[C@]1(Br)CN[C@@H](O)O1 | 177 ± 3 |  |

COC1(F)CCO1

| product | barrier (kJ/mol) | kind |
|---|---|---|
| COC1=CCO1.F | 198 ± 2 | loss of hydrogen fluoride |
| C=C.COC(=O)F | 233 ± 2 | retro-[2+2] cycloaddition |
| C=C(F)OC.C=O | 245 ± 2 | retro-[2+2] cycloaddition |
| CO/C(F)=C/CO | 390 ± 2 |  |

O=C=C1C(=S)OCCC1Cl

| product | barrier (kJ/mol) | kind |
|---|---|---|
| Cl.O=C=C1C=CCOC1=S | 195 ± 3 | loss of hydrogen chloride |
| C=CC(Cl)C(=C=O)C(=O)S | 299 ± 3 |  |
| C=CC(Cl)C(=C=O)C(O)=S | 324 ± 3 |  |
| O=C=C(C=S)C(Cl)CC=O | 349 ± 3 |  |
| O=CCC(Cl)C(=C=S)C=O | 349 ± 3 |  |
| O=C=C1[C]SOCCC1Cl | 358 ± 9 | [1,2] shift of a group |
| O=C=C=C(S)OC/C=C/Cl | 370 ± 3 |  |